Loss of acetaldehyde, calculated (gas phase, no zero-point energy; products apart; closed-shell steps only; ±0.6 kcal/mol)

(barrier, reaction energy; kcal/mol)
- CNN(C#N)C(C)O → CC=O.CNN=C=N: 41, 22
- CCC=C=CC(C)O → C#CCCC.CC=O: 44, 15
- CC#CC(C#N)OCC → CC#CC=C=N.CC=O: 60, 22
- CCC=C=CC(C)O → C=C=CCC.CC=O: 83, 15
- CC(C)=C(Cl)C(C)O → CC(C)=CCl.CC=O: 83, 14
- C=C[C@H]([C@H](C)O)N(C)OC → C=CCN(C)OC.CC=O: 102, 15